Computed reactions, easiest found (gas phase, electronic energies; products apart; ±3 kJ/mol)

# C=CONCC(=C=CC)C=O
1. CC=C=C(C=N)C=O.CC=O; ΔE = -129 kJ/mol, Ea = 130 kJ/mol


# CCN(C)CC(=S)/C=C\N
1. CCN(C)C/C(S)=C/C=N; ΔE = 38 kJ/mol, Ea = 56 kJ/mol
2. C=C(S)/C=C\N.C=NCC; ΔE = 123 kJ/mol, Ea = 216 kJ/mol
3. C/C=N\C.C=C(S)/C=C\N; ΔE = 121 kJ/mol, Ea = 255 kJ/mol
4. CCN1CS/C(=C\CN)C1; ΔE = 8 kJ/mol, Ea = 298 kJ/mol


# C#CC(C)(S)C1=COC1
1. C#CC(C)(S)C(=C)C=O; ΔE = -117 kJ/mol, Ea = 118 kJ/mol
2. C#CC1(C)SC12COC2; ΔE = -37 kJ/mol, Ea = 249 kJ/mol
3. C=C1SC1(C)C1=COC1; ΔE = -54 kJ/mol, Ea = 254 kJ/mol